[1,3] shift of a group, calculated (electronic energies, gas phase; closed-shell steps only; from a machine-learned potential)

(barrier, reaction energy; kcal/mol)
COC1=C(C)OCS1>>CC1(C)OCSC1=O  47 ± 2  -35 ± 1
CC(=S)N1CN1>>CC1=NNCS1  44 ± 1  -31 ± 1
O=c1cc([N+](=O)[O-])oc2ccccc12>>O=C=CC1([N+](=O)[O-])OC2=CC=CC=C21  102 ± 1  47 ± 1
CS(=O)CC(=N)C(C)(C)C>>[CH2-][S+](C)OC(=N)C(C)(C)C  60 ± 1  22 ± 1